Calculated reaction path (gas phase, electronic energies; ±3 kJ/mol)

C/C=C(\C(O)=C=S)C1(C)CO1 → C=C/C(=C(/O)C=S)C1(C)CO1 ([1,5] hydrogen shift)

Reactant (Å):
C -1.402 -0.494 -2.313
C -0.555 -0.893 -1.149
C -0.151 -0.098 -0.147
C -0.422 1.342 -0.093
O -0.796 1.820 1.148
C -0.258 2.117 -1.151
S -0.046 3.002 -2.420
C 0.670 -0.634 0.987
C 2.003 0.026 1.206
C -0.009 -1.302 2.099
O 0.679 -2.057 1.093
H -2.086 -1.299 -2.576
H -0.787 -0.294 -3.195
H -1.975 0.407 -2.106
H -0.237 -1.927 -1.093
H -0.811 2.780 1.122
H 1.874 1.089 1.411
H 2.513 -0.437 2.048
H 2.622 -0.082 0.317
H -1.087 -1.395 2.077
H 0.460 -1.311 3.075

Transition state (Å), 90 kJ/mol above it:
C -1.089 -0.399 -2.319
C -0.480 -1.003 -1.167
C -0.134 -0.182 -0.130
C -0.224 1.220 -0.337
O 0.136 2.038 0.689
C -0.491 1.798 -1.568
S -1.066 3.211 -2.097
C 0.463 -0.717 1.128
C 1.909 -0.393 1.385
C -0.434 -1.041 2.240
O 0.100 -2.073 1.402
H -0.985 -0.906 -3.274
H -0.429 0.731 -2.412
H -2.077 0.028 -2.179
H -0.162 -2.036 -1.165
H -0.108 2.937 0.432
H 2.059 0.683 1.425
H 2.224 -0.838 2.326
H 2.524 -0.803 0.583
H -1.498 -0.873 2.130
H -0.043 -1.022 3.249

Product (Å), at -63 kJ/mol:
C -1.337 -1.030 -2.150
C -0.298 -1.071 -1.306
C -0.029 -0.107 -0.248
C -0.191 1.244 -0.367
O -0.044 2.009 0.736
C -0.430 1.921 -1.617
S -0.642 3.538 -1.700
C 0.468 -0.652 1.053
C 1.901 -0.351 1.394
C -0.506 -0.932 2.109
O 0.052 -1.994 1.325
H -1.464 -1.795 -2.902
H -0.414 1.310 -2.509
H -2.093 -0.261 -2.082
H 0.371 -1.922 -1.343
H -0.180 2.930 0.446
H 2.055 0.725 1.449
H 2.154 -0.801 2.351
H 2.561 -0.761 0.630
H -1.553 -0.734 1.928
H -0.180 -0.904 3.141

Bond lengths, start to saddle to product (Å; atoms in order): C1–H13 1.09, 1.31, 2.54; C6–H13 3.20, 1.36, 1.08